Calculated reactions (gas phase, no zero-point energy; relative to separate molecules; closed-shell steps only; machine-learned potential)

# C=CSN=N.C[Si](N)(N)P
  C=CS[N-][NH2+]P[Si](C)(N)N   activation energy 1.37 ± 0.09 eV

---

# C=C1OCCC(CCC)=C1O
  C=C1CCOC(=C)C1=O.CC   activation energy 3.01 ± 0.02 eV
  C=C1OCCC(CCC)C1=O   activation energy 3.07 ± 0.02 eV
  CC1=C(O)[C@@]2(CCO1)C[C@@H]2C   activation energy 3.69 ± 0.02 eV

---

# NC#COC(F)Cl
  N/C=[C-]/[O+]=C(\F)Cl   activation energy 2.37 ± 0.02 eV
  N=C[C]OC(F)Cl   activation energy 3.11 ± 0.02 eV

---

# C[C@@H]1P[C@@H](F)[C@H](C)N(O)[C@@H]1N
  CC1C=[PH](F)C(C)C(N)N1O   activation energy 2.50 ± 0.04 eV
  C[C@@H]1P=C[C@H](C)N(O)[C@@H]1N.F   activation energy 2.60 ± 0.03 eV
  C[C@@H]1P[C@@H](F)[C@H](C)N=C1N.O   activation energy 3.49 ± 0.03 eV